Lowest calculated barriers found (electronic energies, gas phase; reactants and products apart; ±3 kJ/mol)

reaction, barrier, reaction energy (kJ/mol)
CC(=O)NCN.CC(=O)O>>CC(=O)OC(C)(O)NCN,57,29
CC(=O)NCN.CC(=O)O>>C=C(NCN)OC(C)(O)O,183,125
CC(=O)NCN.CC(=O)O>>CC(=O)N(CN)C(C)(O)O,222,18
CCO/C=C(\F)CC>>C=C.CCC(F)C=O,207,37
CCO/C=C(\F)CC>>C=C(F)CC.CC=O,436,7
C#CC1(C=O)N=C1C=C>>O=CC1=C=CCC=C=N1,151,34
C#CC1(C=O)N=C1C=C>>C#Cc1coc(C=C)n1,156,-175
C#CC1(C=O)N=C1C=C>>C#CC(=C=O)N=C=CC,269,-8